[1,5] shift of a group, calculated (gas phase, electronic energies; closed-shell steps only)

barrier, reaction energy in kcal/mol
C=C/C(O)=C1/OC1C>>CC1CC=C(O)C1=O  23.4 ± 2.0  -59.5 ± 0.3
CC1(C(N)=S)C=NC=N1>>CC1=NC=NC1C(N)=S  31.1 ± 0.6  -3.5 ± 0.6
O=NC12C=C(F)C=C1C2>>O=NC1C(F)=CC2=C1C2  35.1 ± 0.8  23.6 ± 0.7
CCC1=CN=CC1C>>CCC1=CC(C)N=C1  41.4 ± 0.6  -3.6 ± 0.6
ClC1=CC=CC2(CCC2)C1>>ClC12C=CC=C(CCC1)C2  43.2 ± 0.7  -1.2 ± 0.7
C=N/C=C(/C)CF>>C=C(C)/C=N\CF  46.2 ± 0.5  1.3 ± 0.5
CCC1=CN=CC1C>>CCC1(C)C=CN=C1  46.7 ± 0.6  2.1 ± 0.6
CC1(C(N)=S)C=NC=N1>>Cn1cncc1C(N)=S  51.4 ± 0.6  -11.8 ± 0.6
CC(=O)O/C(C)=[NH+]\C(F)F>>CC(=N)O/C(C)=[O+]\C(F)F  55.7 ± 0.7  23.4 ± 0.7
CC1=CN=C(F)CC1C>>CC1=CCC(C)(F)N=C1  63.4 ± 0.6  1.7 ± 0.6
O=CC1=CBC=C1>>B=Cc1ccoc1  78.6 ± 0.6  19.4 ± 0.6
CC/C=C/C#CCO>>C=C=C=CC(O)CC  82.1 ± 0.3  7.0 ± 0.3